Isomers by computed energy, kcal/mol (gas phase, electronic energies; best shapes found; from a machine-learned potential, ±0.6 kcal/mol)

| isomer | energy |
|---|---|
| COCC(=O)N1CCC(C)C1 | 0 |
| CC/C=C/N(C)C(=O)COC | 16 |
| COCC(=O)N(C)CC1CC1 | 26 |

| isomer | energy |
|---|---|
| C/C(C#CCl)=C\N=C\C=O | 0 |
| CC1(C#CCl)C=[NH+]C=C1[O-] | 8 |
| C/C(C#CCl)=C\NC=C=O | 13 |
| CC1=C=C(Cl)C(C=N)C1=O | 14 |
| C[C@@]1(C#CCl)C(=O)[C@H]2N[C@H]21 | 19 |

| isomer | energy |
|---|---|
| CC1(C)C[C@@H]2CC(=O)[C@@]21C | 0 |
| CC(=O)C1(C)C=CC1(C)C | 2 |
| C=C(C)CC1CC(O)=C1C | 11 |
| CC1(C)C[C@@H]2C=C(O)[C@@]21C | 15 |

| isomer | energy |
|---|---|
| CN(CC(F)(F)F)C(=O)CCC(=O)O | 0 |
| CN(CC(F)(F)F)C1(O)CCC(=O)O1 | 14 |
| CN(CC(F)(F)F)C(=O)CC=C(O)O | 21 |
| CN(CC(F)(F)F)C1(O)CC=C(O)O1 | 39 |
| C[NH+](CC(F)(F)F)/C([O-])=C/CC(=O)O | 42 |

| isomer | energy |
|---|---|
| CN(CN=O)C(=O)CS(C)(=O)=O | 0 |
| CN(C[N+](=O)[O-])C(=O)CS(C)=O | 15 |
| CN(CON=O)C(=O)CS(C)=O | 16 |

| isomer | energy |
|---|---|
| C/[NH+]=C/[BH2-][SiH](C)C | 0 |
| BC(NC)[SiH](C)C | 1 |
| BC[SiH](C)CNC | 1 |

| isomer | energy |
|---|---|
| C=C/C(N)=C(\N)C=S | 0 |
| C=C/C(N)=C(\[S-])C=[NH2+] | 9 |
| C=C[C@@]1(N)C(=S)[C@H]1N | 35 |

| isomer | energy |
|---|---|
| NC1=NOC1=O | 0 |
| N=C1NOC1=O | 4 |
| NC(=C=O)N=O | 22 |

| isomer | energy |
|---|---|
| CC(C=O)C/C=N/S | 0 |
| C=CN(S)CC(C)=O | 4 |
| C/C(=C/C=N/S)CO | 7 |
| C=C(CO)C/C=N/S | 12 |
| CC1(C/C=N/S)CO1 | 18 |
| CC1(/C=C/NS)CO1 | 24 |

| isomer | energy |
|---|---|
| CCCC(O)C(=N)C=N | 0 |
| CCCC/C(C=N)=N/O | 27 |
| CCCC/C(C=N)=[NH+]/[O-] | 35 |
| CCC/C=C(/C=N)NO | 38 |
| CCCCC1(NO)C=N1 | 63 |